Computed reactions and their energies (gas phase, no zero-point energy; products apart; ±0.7 kcal/mol)

Start: CNC(=O)C(N)c1ccccc1
- C/N=C(/O)C(N)c1ccccc1: reaction energy 17.5 kcal/mol  ([1,3] hydrogen shift)
- CN=C=O.NCc1ccccc1: reaction energy 21.8 kcal/mol
- CN1C(=O)[C@@H](N)[C@@H]2C=CC=C[C@H]21: reaction energy 25.1 kcal/mol

---

Start: C=C(C)CNC(=O)C(N)F
- C=C(C)CNC(=O)C=N.F: reaction energy 12.6 kcal/mol  (loss of hydrogen fluoride)
- C=C1CN[C@@](O)([C@@H](N)F)C1: reaction energy 7.1 kcal/mol
- CC1=CN[C@@](O)([C@H](N)F)C1: reaction energy 3.7 kcal/mol
- CC(C)=C/N=C(\O)C(N)F: reaction energy 12.9 kcal/mol
- CC1(C)CN=C(C(N)F)O1: reaction energy -1.7 kcal/mol